Computed reactions, easiest found (electronic energies, gas phase; relative to separate molecules; products apart, ions in contact; closed-shell steps only)

# CS/C(N)=N/O.NC/C(S)=C/Cl
- CSC(=N)N(O)C(S)(CN)CCl: barrier 176 ± 4 kJ/mol, energy change -27 ± 4 kJ/mol  (addition)
- CS[C@@](N)(NO)[C@H](Cl)/C(S)=C/N: barrier 178 ± 4 kJ/mol, energy change -33 ± 4 kJ/mol  (addition)
# C[C@@H]1[C@@](C)(O)[C@@]12CN2
- C[C@@H](O)[C@@H](C)C1=NC1: barrier 272 ± 9 kJ/mol, energy change -51 ± 2 kJ/mol
- C=C1[C@@H](C)[C@]12CN2.O: barrier 318 ± 2 kJ/mol, energy change +98 ± 2 kJ/mol  (loss of water)
- CC1=C(C)C12CN2.O: barrier 327 ± 2 kJ/mol, energy change +124 ± 2 kJ/mol  (loss of water)
- CCC(C)(O)C1=CN1: barrier 352 ± 9 kJ/mol, energy change +86 ± 2 kJ/mol
# C=C1N/C1=C\C.S=C=C1C=CO1
- C/C=C1\N[C@@]12C[C@@H]1C=C(O1)C2=S: barrier 93 ± 4 kJ/mol, energy change -127 ± 4 kJ/mol  ([4+2] cycloaddition)
- C=C1N[C@@]12[C@H]1C=C(O1)C(=S)[C@@H]2C: barrier 95 ± 4 kJ/mol, energy change -110 ± 4 kJ/mol  ([4+2] cycloaddition)
- C/C=C1\N[C@@]12CC(=S)C1=C[C@H]2O1: barrier 95 ± 4 kJ/mol, energy change -118 ± 4 kJ/mol  ([4+2] cycloaddition)
# CN1CC1[SiH3].CSOC=C=O
- CSO[C@@H](C=O)[C@H]1[C@H]([SiH3])N1C: barrier 224 ± 3 kJ/mol, energy change -145 ± 3 kJ/mol  (addition)
- C.CN1CC1[SiH2]SOC=C=O: barrier 386 ± 3 kJ/mol, energy change -91 ± 3 kJ/mol
# CC(=O)OCC(=N)N
- CC1(O)N=C(N)CO1: barrier 223 ± 3 kJ/mol, energy change +17 ± 2 kJ/mol
- CC1(O)NC(=N)CO1: barrier 238 ± 2 kJ/mol, energy change +33 ± 2 kJ/mol
- CC1(O)NC(N)=CO1: barrier 239 ± 3 kJ/mol, energy change +86 ± 2 kJ/mol
- CC(=O)OC=C(N)N: barrier 265 ± 2 kJ/mol, energy change +40 ± 2 kJ/mol  ([1,3] hydrogen shift)
- CC(=O)OCC#N.N: barrier 275 ± 2 kJ/mol, energy change +59 ± 2 kJ/mol  (loss of ammonia)
- C=C(O)OCC(=N)N: barrier 319 ± 2 kJ/mol, energy change +112 ± 2 kJ/mol  ([1,3] hydrogen shift)
- COC(C)=O.N=C=N: barrier 413 ± 2 kJ/mol, energy change +94 ± 2 kJ/mol
- COC(C)=O.N#CN: barrier 454 ± 3 kJ/mol, energy change +80 ± 2 kJ/mol
# N=C1O[C@@]2(F)CC[C@@H]1NC2
- NC(=O)C1CCC(F)=CN1: barrier 300 ± 3 kJ/mol, energy change -26 ± 3 kJ/mol
- NC(=O)C1CC=C(F)CN1: barrier 306 ± 3 kJ/mol, energy change -15 ± 3 kJ/mol
- N[C@@]12O[C@@]3(F)CC[C@@H]1N2C3: barrier 317 ± 3 kJ/mol, energy change +75 ± 3 kJ/mol
- NC1=C2CCC(F)(CN2)O1: barrier 324 ± 3 kJ/mol, energy change +233 ± 3 kJ/mol  ([1,3] hydrogen shift)
- N=C(O)C1CCC(F)=CN1: barrier 327 ± 3 kJ/mol, energy change +28 ± 3 kJ/mol
- N=COC1(F)CCC=NC1: barrier 369 ± 3 kJ/mol, energy change +55 ± 3 kJ/mol
- F.N=C1OC2=CCC1NC2: barrier 430 ± 3 kJ/mol, energy change +327 ± 3 kJ/mol  (loss of hydrogen fluoride)
- F[C@@]12CC[C@@H](C=NO1)NC2: barrier 502 ± 3 kJ/mol, energy change +189 ± 3 kJ/mol
# C/C(=C/O)CCC(N)=O
- CC(C=O)CCC(=N)O: barrier 219 ± 3 kJ/mol, energy change +39 ± 3 kJ/mol
- CC/C(C)=C\O.N=C=O: barrier 380 ± 3 kJ/mol, energy change +91 ± 3 kJ/mol  (loss of isocyanic acid)
# CC(C)ONC(O)S
- CC(C)ONC=O.S: barrier 138 ± 2 kJ/mol, energy change +7 ± 2 kJ/mol  (loss of hydrogen sulfide)
- CC(C)ONC=S.O: barrier 161 ± 2 kJ/mol, energy change +14 ± 2 kJ/mol  (loss of water)
- CC(C)O/N=C\O.S: barrier 176 ± 2 kJ/mol, energy change +4 ± 2 kJ/mol  (loss of hydrogen sulfide)
- CC(C)O/N=C/O.S: barrier 199 ± 2 kJ/mol, energy change +24 ± 2 kJ/mol  (loss of hydrogen sulfide)
- CC(C)OC(O)NS: barrier 228 ± 3 kJ/mol, energy change -117 ± 2 kJ/mol
- CC(C)O/N=C/S.O: barrier 243 ± 2 kJ/mol, energy change +14 ± 2 kJ/mol  (loss of water)
- CC(C)O.N=C(O)S: barrier 265 ± 2 kJ/mol, energy change -131 ± 2 kJ/mol
# C[C+](C)CN
- CC(C)C=[NH2+]: barrier 7 ± 1 kJ/mol, energy change -145 ± 2 kJ/mol  ([1,2] hydrogen shift)
- C=CC.C=[NH2+]: barrier 115 ± 2 kJ/mol, energy change -4 ± 1 kJ/mol  (loss of propene)
# CC[C@@](C)(O)[C@]1(C)CCO1
- C=C(C)C(C)(O)CC.C=O: barrier 253 ± 2 kJ/mol, energy change +75 ± 2 kJ/mol  (retro-[2+2] cycloaddition)
- C=C(CC)C1(C)CCO1.O: barrier 299 ± 2 kJ/mol, energy change +78 ± 2 kJ/mol  (loss of water)
- C/C=C(/C)C1(C)CCO1.O: barrier 300 ± 2 kJ/mol, energy change +75 ± 2 kJ/mol  (loss of water)
- C.CCC(=O)C1(C)CCO1: barrier 375 ± 2 kJ/mol, energy change +45 ± 2 kJ/mol  (loss of methane)
- CC.CC(=O)C1(C)CCO1: barrier 384 ± 2 kJ/mol, energy change +55 ± 2 kJ/mol  (loss of ethane)
- CCC(C)(O)/C(C)=C\CO: barrier 415 ± 2 kJ/mol, energy change -2 ± 2 kJ/mol
# C=C(S)C1=C(C)CC1=C
- C=C1CC(=C)C1=C(C)S: barrier 162 ± 3 kJ/mol, energy change +1 ± 3 kJ/mol  ([1,5] hydrogen shift)
- C=C=C(C(=C)C)C(=C)S: barrier 175 ± 3 kJ/mol, energy change +37 ± 3 kJ/mol  (ring opening)
- C=C1CC(C)=C1C(C)=S: barrier 219 ± 3 kJ/mol, energy change -23 ± 3 kJ/mol  ([1,3] hydrogen shift)
- C=C1C[C@@H](C)[C@]12SC2=C: barrier 241 ± 3 kJ/mol, energy change +30 ± 3 kJ/mol
- C=C1SCC2CC(C)=C12: barrier 263 ± 9 kJ/mol, energy change -36 ± 3 kJ/mol
- C[C@@]12C[C@@]13CCC(S)=C32: barrier 328 ± 3 kJ/mol, energy change +165 ± 3 kJ/mol
- C#CC(C(=C)S)=C(C)C: barrier 451 ± 3 kJ/mol, energy change +35 ± 3 kJ/mol
# CN(C)COCO
- C=O.CN(C)CO: barrier 212 ± 2 kJ/mol, energy change +77 ± 2 kJ/mol  (loss of formaldehyde)
- CN(C)C=O.CO: barrier 332 ± 2 kJ/mol, energy change -15 ± 2 kJ/mol  (loss of methanol)
- CNCOCOC: barrier 358 ± 2 kJ/mol, energy change +37 ± 2 kJ/mol
- CN(C)COC=O.[H][H]: barrier 367 ± 2 kJ/mol, energy change +45 ± 2 kJ/mol  (loss of hydrogen)